Loss of hydrogen fluoride, calculated barrier and reaction energy (electronic energies, gas phase; products apart; closed-shell steps only)

barrier, reaction energy in kcal/mol
CC(C)C(F)(Br)CO>>CC(C)=C(Br)CO.F  61.8 ± 0.6  15.1 ± 0.6
CNC#CC(C)=C=C(C)F>>C=C(C#CC)C#CNC.F  56.6 ± 0.7  10.8 ± 0.7
NC(F)(F)C(=O)N=O>>F.N=C(F)C(=O)N=O  56.5 ± 2.1  15.2 ± 2.1
C[C@H](P)[C@H](N)CF>>C=C(N)C(C)P.F  63.7 ± 0.5  6.3 ± 0.5
N=C(O)C(=N)F>>F.N#CC(=N)O  63.7 ± 0.4  8.2 ± 0.4
C=C[C@H]1C=C(C)[C@H](F)C1>>C=CC1=CC(C)=CC1.F  57.1 ± 0.6  4.6 ± 0.6